Computed reactions and their energies (gas phase, no zero-point energy; products apart; from a machine-learned potential, ±0.8 kcal/mol)

Reactions of O=P(O)(O)OP(=O)(O)OCCCl

| product | reaction energy (kcal/mol) | kind |
|---|---|---|
| O=P([O-])(OCCCl)O[P+](O)(O)O | 10 | [1,5] hydrogen shift |
| Cl.O=P(O)(O)OP1(=O)OCCO1 | 17 | loss of hydrogen chloride |
| C=CCl.O=P(O)(O)OP(=O)(O)O | 14 |  |

---

Reactions of CCOP(=O)(O)OP(=O)(O)O

| product | reaction energy (kcal/mol) | kind |
|---|---|---|
| CCOP(=O)([O-])O[P+](O)(O)O | 11 | [1,5] hydrogen shift |
| CCOP(=O)(O)OP(=O)([O-])[OH2+] | 27 | [1,3] hydrogen shift |
| C=C.O=P(O)(O)OP(=O)(O)O | 18 | loss of ethylene |